Isomers by computed energy, kcal/mol (electronic energies, gas phase; best shapes found)

isomer,energy
NC1SC/C1=N/C(=O)Cl,0.0
NC1=C(/N=C(\O)Cl)CS1,7.6 ± 0.6
N/C=C1/CSOC(Cl)=N1,13.0 ± 0.7

isomer,energy
C=NC1=C(C)CN=N1,0.0
C=C1CN=N/C1=N/C,7.8 ± 0.6
C=[NH+][C-]1N=NCC1=C,22.7 ± 0.6

isomer,energy
C[C@H]1C=CO[C@]1(C)CF,0.0
C/C(=C/F)C(C)CC=O,4.3 ± 0.7
C/C(=C/C=O)C(C)CF,4.4 ± 0.6
C/C(CF)=C(\C)CC=O,5.7 ± 0.7
C=C(CF)C(C)CC=O,6.5 ± 0.6
C[C@H]1C[C@H]2O[C@]1(C)[C@H]2F,7.2 ± 0.6
C/C(=C\F)C(C)/C=C\O,13.1 ± 0.6
C[C@H]1[C@@H]2CO[C@@]1(CF)C2,18.9 ± 0.6

isomer,energy
O/N=C(/O)C=S,0.0
O=C1NOC1S,4.9 ± 0.4
O=N/C(O)=C/S,5.3 ± 0.4
OC1=NOC1S,12.8 ± 0.4

isomer,energy
C#CC(=S)CC=N,0.0
S=C=C=CC1CN1,11.5 ± 0.5
C=[NH+]/C=C/C#C[S-],15.6 ± 0.5
S=C=C[C@H]1[C@@H]2CN12,18.6 ± 0.5
SC#C/C=C1\CN1,23.7 ± 0.5
[C]1SNCC2C=C12,53.7 ± 0.5
S=C=C=[C-]C1C[NH2+]1,66.0 ± 2.1

isomer,energy
CC[C@H]1C[C@H](O)CN1C,0.0
C/C=C\CC(O)CNC,11.7 ± 0.6
CCC1[CH-]C(O)C[NH+]1C,58.4 ± 0.7